Loss of formaldehyde, calculated barrier and reaction energy (electronic energies, gas phase; products apart; closed-shell steps only; machine-learned potential)

barrier, reaction energy in eV
COCN=C=N>>C=NC=N.C=O  2.37 ± 0.02  0.86 ± 0.02
C=C(C)C(=O)C(C)(CO)OC>>C=C(C)/C(O)=C(\C)CO.C=O  2.57 ± 0.02  0.95 ± 0.02
O=C=C(Cl)C1(CO)CC1>>C=O.O=CC(Cl)=C1CC1  2.59 ± 0.03  1.03 ± 0.03
C=C(C)C(=O)C(C)(CO)OC>>C=C(C)/C(O)=C(\C)OC.C=O  1.87 ± 0.02  1.33 ± 0.02
C[C@@H]1CO[SiH2][C@@]1(Cl)C=O>>C=O.CC1=C(Cl)[SiH2]OC1  3.17 ± 0.03  1.12 ± 0.03
CCO/C=C(/CCl)NOC>>C=O.CCOCC(=N)CCl  1.21 ± 0.03  -1.08 ± 0.03
C#CC(C=C=O)CO>>C=C=CC=C=O.C=O  1.99 ± 0.01  0.74 ± 0.01
C/C=N/C(F)(NCO)OC>>C/C=N/C(N)(F)OC.C=O  2.23 ± 0.03  0.74 ± 0.03
C=C(Br)C(Br)OC>>C/C(Br)=C/Br.C=O  2.39 ± 0.02  0.50 ± 0.02
O=CC1(Cl)C=CCO1>>C=O.Clc1ccco1  2.61 ± 0.02  0.67 ± 0.02
N=C=NCO>>C=O.N#CN  1.48 ± 0.02  0.52 ± 0.02
COCN=C=N>>C=O.CN=C=N  3.58 ± 0.02  0.55 ± 0.02
C#CB/C=C\CO>>C#CBC=C.C=O  3.19 ± 0.09  0.78 ± 0.02
O=C(N=C=S)OCF>>C=O.O=C=NC(F)=S  2.58 ± 0.03  1.30 ± 0.02